Isomers, calculated energies in kcal/mol (gas phase, electronic energies; best shapes found; machine-learned potential, ±0.6 kcal/mol)

| isomer | energy |
|---|---|
| C#C[C@@H]1CS[C@@H](C)C1 | 0.0 |
| C#CC[C@H]1C[C@H](C)S1 | 14.1 |
| C#C/C=C/CC(C)S | 16.2 |
| C=C=CC(C)CC=S | 16.7 |

| isomer | energy |
|---|---|
| CN/C=C(/O)C(=S)Br | 0.0 |
| S/C(Br)=C1/CNCO1 | 6.4 |
| CNCC(=O)C(=S)Br | 8.5 |
| CN1CC(=O)C1(S)Br | 10.4 |

| isomer | energy |
|---|---|
| C=Cc1ncc[nH]1 | 0.0 |
| C#CC1=NCCN1 | 39.2 |
| C=C=C1N=CCN1 | 43.7 |
| C=CN1C(=C)C1=N | 69.2 |
| C=C=C1[N-]CC=[NH+]1 | 82.8 |

| isomer | energy |
|---|---|
| O=C(CCCl)C(O)S | 0.0 |
| O[C@H]1S[C@]1(O)CCCl | 7.7 |
| O/C(S)=C(/O)CCCl | 9.1 |
| O/C(=C/CCl)C(O)S | 13.7 |

| isomer | energy |
|---|---|
| NC(=O)C(O)C(=O)CF | 0.0 |
| NC(=O)/C(O)=C(\O)CF | 0.8 |
| NC(=O)C(O)/C(O)=C\F | 9.9 |
| N/C(O)=C(\O)C(=O)CF | 10.6 |
| N=C(O)C(O)C(=O)CF | 14.6 |

| isomer | energy |
|---|---|
| CC(=O)NCC(=O)C(O)C(C)C | 0.0 |
| CC(=O)N/C=C(/O)C(O)C(C)C | 12.4 |
| CC(C)/C(O)=C1/CNC(C)(O)O1 | 23.5 |
| C=C1NC[C@](O)([C@@H](O)C(C)C)O1 | 23.9 |